Loss of carbon dioxide: 4 computed examples (gas phase, no zero-point energy; products apart; closed-shell steps only; machine-learned potential, ±0.6 kcal/mol)

barrier, reaction energy in kcal/mol
- O=C1ONC2C(Br)=C12 → N=CC#CBr.O=C=O: 20.7, -69.4
- C/C(C(=O)O)=C(/F)[SiH2]O → C/C=C(/F)[SiH2]O.O=C=O: 68.7, -5.9
- C/C(=N/CO)C(=O)O → C/C=N/CO.O=C=O: 74.6, -7.9
- C/C=C(/C=N)OC=O → CC=C=CN.O=C=O: 76.8, -1.2